Loss of carbon monoxide, calculated barrier and reaction energy (gas phase, electronic energies; products apart; closed-shell steps only; machine-learned potential, ±3 kJ/mol)

barrier, reaction energy in kJ/mol
N[C@H](O)O[C@H](P)C(=O)C=O>>N[C@H](O)O[C@H](P)[C]O.[C-]#[O+]  268  202
C/P(=[NH+]/N)=C(/[O-])Cl>>CP(Cl)NN.[C-]#[O+]  115  -56
CC(F)(C=O)C=O>>C/C(F)=C\O.[C-]#[O+]  175  28
COC1[SiH2]CNCC1=C=O>>COC1=CCNC[SiH2]1.[C-]#[O+]  328  -16
O=N[C@H]1CC[C@H]1C(=O)Cl>>O=N[C@H]1CC[C@H]1Cl.[C-]#[O+]  334  48
CC(C)C(C)(F)C(=O)O>>CC(C)C(C)(O)F.[C-]#[O+]  427  54
C=C(O)C(C)=C=C(Cl)OC=O>>C=C(O)/C(C)=C/C(=O)Cl.[C-]#[O+]  174  -113
C[Si@H]1C[C@@H](Cl)C1=O>>C[Si@H]1C[C@H]1Cl.[C-]#[O+]  171  62
C#CC(Br)(C#C)C=O>>C#CC(Br)C#C.[C-]#[O+]  262  -12